Calculated reactions (gas phase, no zero-point energy; relative to separate molecules; closed-shell steps only; machine-learned potential)

Start: CC(=O)/C=C/B(O)O.c1c[nH]cn1
→ C[C@@]1(/C=C/B(O)O)O[C@@H]2N=C[C@H]1N2: Ea = 140 ± 4 kJ/mol
→ O=C(/C=C/B(O)O)CC1N=CCN1: Ea = 260 ± 4 kJ/mol

Start: CO/C=C\C(=O)CO
→ CO/C(=C\C=O)CO: Ea = 246 ± 1 kJ/mol
→ COC1CC(=O)CO1: Ea = 247 ± 1 kJ/mol

Start: B[C@@H]1C[C@]1(C)CCN
→ B=CCC(C)CCN: Ea = 187 ± 3 kJ/mol
→ BC/C=C(/C)CCN: Ea = 300 ± 9 kJ/mol
→ B[C@@H]1C[C@]1(C)C=C.N: Ea = 304 ± 2 kJ/mol

Start: COC(N)(O)COC(C)=O
→ CC(=O)OCC(N)=O.CO: Ea = 161 ± 3 kJ/mol
→ COC(=O)COC(C)=O.N: Ea = 166 ± 3 kJ/mol
→ CC(=O)OCC(=N)O.CO: Ea = 205 ± 3 kJ/mol
→ COC(=N)COC(C)=O.O: Ea = 217 ± 3 kJ/mol
→ COC([NH3+])(O)[CH-]OC(C)=O: Ea = 301 ± 3 kJ/mol
→ CO/C(N)=C\OC(C)=O.O: Ea = 311 ± 3 kJ/mol
→ C=C(O)OCC(N)(O)OC: Ea = 325 ± 3 kJ/mol